Calculated reaction path (gas phase, no zero-point energy; ±0.7 kcal/mol)

O=[N+]=O.OCCCCl → O=[N+](O)C(Cl)CCO (addition)

Reactant (Å):
C -0.87 0.26 -1.58
Cl -2.02 -0.16 -2.86
C -1.40 -0.16 -0.22
C -0.42 0.13 0.90
O 0.79 -0.66 0.78
H 0.06 -0.24 -1.82
H -0.72 1.34 -1.62
H -2.33 0.37 -0.01
H -1.64 -1.22 -0.23
H -0.88 -0.06 1.87
H -0.10 1.17 0.88
H 0.53 -1.58 0.74
O 2.69 1.15 1.01
N 3.00 0.08 0.94
O 3.42 -0.96 0.88

Transition state (Å), 55.2 kcal/mol above it:
C -0.30 0.35 -1.09
Cl -0.85 -0.58 -2.67
C -1.11 -0.09 0.08
C -0.39 0.13 1.42
O 0.77 -0.68 1.47
H 0.37 -0.51 -1.83
H -0.25 1.38 -1.40
H -2.04 0.48 0.06
H -1.35 -1.15 -0.01
H -1.09 -0.11 2.22
H -0.08 1.17 1.54
H 0.61 -1.44 2.03
O 1.94 1.16 -0.20
N 1.65 0.17 -0.77
O 2.21 -0.79 -1.18

Product (Å), at -29.0 kcal/mol:
C -0.28 0.47 -1.05
Cl -0.79 -0.05 -2.64
C -1.01 -0.26 0.05
C -0.53 0.10 1.44
O 0.82 -0.31 1.51
H 0.93 -1.50 -1.68
H -0.32 1.55 -0.97
H -2.06 0.00 -0.07
H -0.93 -1.34 -0.10
H -1.15 -0.42 2.17
H -0.63 1.18 1.62
H 1.16 -0.19 2.39
O 2.00 1.03 -0.70
N 1.23 0.20 -1.00
O 1.68 -0.99 -1.32

Bond lengths, start to saddle to product (Å; atoms in order): C1–H6 1.09, 1.32, 2.39; C1–N14 4.62, 1.99, 1.54; H6–O15 4.37, 1.97, 0.98


N=NC1(F)CC=CN1O → [NH2+]=NC1(F)CC=CN1[O-] ([1,5] hydrogen shift)

Reactant (Å):
N 1.02 -0.90 -2.26
N 0.26 -0.21 -1.55
C 0.65 -0.16 -0.14
F 1.86 -0.74 0.08
C 0.60 1.29 0.35
C -0.78 1.37 0.94
C -1.29 0.14 1.05
N -0.37 -0.85 0.64
O -0.98 -1.91 -0.08
H 0.62 -0.85 -3.21
H 1.37 1.41 1.10
H 0.78 1.99 -0.46
H -1.25 2.28 1.30
H -2.24 -0.19 1.45
H -0.66 -2.68 0.41

Transition state (Å), 19.1 kcal/mol above it:
N 0.48 -1.42 -1.85
N 0.62 -0.19 -1.47
C 0.74 -0.10 -0.05
F 1.89 -0.72 0.41
C 0.60 1.34 0.44
C -0.80 1.40 0.99
C -1.36 0.19 0.93
N -0.42 -0.75 0.48
O -0.75 -1.97 0.08
H 0.15 -1.45 -2.81
H 1.35 1.54 1.21
H 0.76 2.03 -0.39
H -1.26 2.29 1.39
H -2.33 -0.16 1.22
H -0.09 -2.03 -0.99

Product (Å), at 12.9 kcal/mol:
N 0.58 -1.43 -1.90
N 0.62 -0.18 -1.46
C 0.67 -0.10 -0.06
F 1.76 -0.77 0.48
C 0.57 1.34 0.44
C -0.81 1.43 1.04
C -1.42 0.24 0.97
N -0.54 -0.72 0.45
O -0.83 -1.94 0.22
H 0.19 -1.52 -2.82
H 1.35 1.54 1.17
H 0.70 2.02 -0.40
H -1.23 2.33 1.45
H -2.39 -0.08 1.28
H 0.38 -2.18 -1.24

Changing bonds at start, saddle and product (Å; atoms numbered as listed): O9–H15 0.97, 1.25, 1.91; N1–H15 3.62, 1.20, 1.02


C/C(=C/N)C[C@@](C)(O)[C@@H](N)Cl → C/C(=C/N)CC(C)(O)C=[NH2+].[Cl-] (dissociation)

Reactant (Å):
C 1.89 1.31 1.01
C 0.59 0.64 1.32
C -0.25 1.17 2.22
N -1.45 0.60 2.66
C 0.32 -0.71 0.69
C -0.61 -0.74 -0.53
C -0.62 -2.13 -1.15
O -1.91 -0.43 -0.04
C -0.20 0.34 -1.54
N 1.05 0.09 -2.13
Cl -1.56 0.53 -2.80
H 2.74 0.68 1.30
H 2.01 1.51 -0.06
H 1.98 2.25 1.55
H 0.03 2.09 2.72
H -1.95 0.11 1.94
H -2.04 1.25 3.14
H 1.27 -1.15 0.38
H -0.13 -1.38 1.42
H -1.30 -2.18 -2.00
H 0.38 -2.42 -1.48
H -0.94 -2.85 -0.40
H -2.49 -0.29 -0.80
H -0.20 1.31 -1.04
H 1.04 -0.75 -2.70
H 1.36 0.86 -2.70

Transition state (Å), 20.2 kcal/mol above it:
C 2.00 1.22 1.28
C 0.65 0.61 1.47
C -0.27 1.19 2.26
N -1.53 0.68 2.55
C 0.39 -0.73 0.83
C -0.41 -0.73 -0.48
C -0.36 -2.10 -1.15
O -1.73 -0.34 -0.18
C 0.10 0.37 -1.36
N 0.52 0.21 -2.56
Cl -2.40 0.01 -3.03
H 2.79 0.56 1.63
H 2.22 1.43 0.23
H 2.09 2.17 1.82
H -0.01 2.11 2.78
H -1.97 0.21 1.78
H -2.15 1.34 2.99
H 1.35 -1.23 0.65
H -0.18 -1.37 1.51
H -1.00 -2.11 -2.03
H 0.66 -2.39 -1.41
H -0.75 -2.83 -0.44
H -2.20 -0.24 -1.05
H 0.10 1.37 -0.95
H 0.35 -0.68 -3.02
H 0.71 1.00 -3.15

Product (Å), at 9.5 kcal/mol:
C 1.97 1.22 1.58
C 0.58 0.65 1.47
C -0.46 1.33 1.98
N -1.77 0.88 2.07
C 0.45 -0.75 0.91
C -0.20 -0.86 -0.47
C 0.16 -2.19 -1.15
O -1.58 -0.73 -0.31
C 0.36 0.25 -1.33
N -0.31 0.79 -2.27
Cl -2.65 -0.62 -3.13
H 2.61 0.57 2.19
H 2.47 1.33 0.62
H 1.96 2.20 2.05
H -0.28 2.30 2.44
H -2.05 0.24 1.34
H -2.45 1.60 2.24
H 1.45 -1.19 0.86
H -0.15 -1.37 1.57
H -0.39 -2.29 -2.08
H 1.23 -2.26 -1.35
H -0.13 -2.99 -0.47
H -2.05 -0.86 -1.17
H 1.38 0.57 -1.17
H -1.29 0.40 -2.58
H 0.13 1.51 -2.84

Bond lengths, start to saddle to product (Å; atoms in order): C9–Cl11 1.87, 3.03, 3.61